Isomers, calculated energies in kJ/mol (gas phase, electronic energies; best shapes found; machine-learned potential)

C[C@@]1(N)CCC[C@H]1CN=O < C=C[C@@](C)(N)[C@@H](C)/C=N/O < C=C[C@@](C)(N)[C@@H](C)CN=O
0, 8 ± 3, 76 ± 3

C=NSCC(=C)CO < C=C1CON(C)SC1 < C=C(CC)CON=S < C=C(C[O-])C/[S+]=N/C
0, 112 ± 2, 150 ± 2, 270 ± 9

C=C1CCN(C)C1=C < C=CC1C[C]N(C)C1 < CN1[C]CC=CCC1 < C#CN(C)CCC=C
0, 136 ± 2, 156 ± 2, 178 ± 2

CC1C=CC(=O)N1 < Cc1ccc(O)[nH]1 < CC1C=CC(O)=N1 < CC1=NC(O)C=C1 < C=C1C=CC(O)N1 < C/C(N)=C/C=C=O < Cc1ccc([OH2+])[n-]1
0, 35 ± 2, 44 ± 2, 89 ± 2, 99 ± 2, 124 ± 2, 303 ± 2

P=C1SCCC1Cl < PC1=C(Cl)CCS1 < Cl[C@@]12CCS[C@@H]1P2 < PC1(Cl)C=CCS1 < PC1=C(CCl)CS1 < C/C=C(/Cl)C(P)=S < C=CC(Cl)C(P)=S < PC(=S)C1(Cl)CC1 < P=C=C(Cl)CCS
0, 15 ± 2, 23 ± 2, 30 ± 2, 85 ± 2, 89 ± 2, 101 ± 2, 114 ± 2, 134 ± 2

C#C/C(S)=C/C(C)=S < C#CC(=S)/C=C(\C)S < C#C[C@@H]1S[C@H]1C(C)=S < C#CC(=S)CC(C)=S < C=C=C(S)C1SC1=C
0, 17 ± 2, 20 ± 2, 22 ± 2, 58 ± 2